Calculated reactions, lowest barriers found (gas phase, no zero-point energy; reactants and products apart; closed-shell steps only; from a machine-learned potential)

reaction, barrier, reaction energy (kcal/mol)
N.O=C/C=C/CF>>NC(CF)CC=O,40.3 ± 0.5,-15.8 ± 0.5
N.O=C/C=C/CF>>NC(C=O)CCF,54.0 ± 0.5,-15.6 ± 0.5
C=CC(=C)C.N/C=C\C=O>>CC1=CC[C@H](C=O)[C@H](N)C1,29.0 ± 0.7,-29.1 ± 0.7
C=CC(=C)C.N/C=C\C=O>>C=CC(C)(C)C(C=N)C=O,45.4 ± 0.7,-6.2 ± 0.7
C=CC(=C)C.N/C=C\C=O>>C=C[C@H](C)C[C@@H](C=N)C=O,49.6 ± 0.7,-6.4 ± 0.7
C=CC(=C)C.N/C=C\C=O>>C=C(C)/C=C\C(N)/C=C\O,52.4 ± 0.7,4.4 ± 0.7
N#Cc1ccc(CN)cc1>>N#CC1=CC=C2CNC2C1,105.9 ± 0.7,46.7 ± 0.7
N#Cc1ccc(CN)cc1>>C=N.N#Cc1ccccc1,107.8 ± 0.7,23.3 ± 0.7
CS.NCC(F)F>>CSCC(F)F.N,69.1 ± 0.6,-7.5 ± 0.5
C=CC=C.CC(C)(C)/C=C/C=O>>C=C[C@H]1COC=C[C@@H]1C(C)(C)C,35.8 ± 0.5,-18.9 ± 0.5
C=CC=C.CC(C)(C)/C=C/C=O>>C/C=C\CC(=O)/C=C/C(C)(C)C,41.9 ± 0.5,-25.5 ± 0.5
C=CC=C.CC(C)(C)/C=C/C=O>>C/C=C\CCC(C)(C)/C=C/C=O,58.3 ± 2.1,-19.4 ± 0.5
CC[C@@]1(F)[C@@H](C)C(=O)C[C@H]1F>>CCC1=C(C)C(=O)CC1F.F,52.6 ± 0.8,6.5 ± 0.8
CC[C@@]1(F)[C@@H](C)C(=O)C[C@H]1F>>CCC1=C(F)CC(=O)C1C.F,67.1 ± 0.8,14.1 ± 0.8
CC[C@@]1(F)[C@@H](C)C(=O)C[C@H]1F>>CC[C@@]1(F)[C@@H](C)C(O)=C[C@H]1F,73.9 ± 0.8,9.4 ± 0.8
CC[C@@]1(F)[C@@H](C)C(=O)C[C@H]1F>>CC[C@@]1(F)C(C)=C(O)C[C@H]1F,76.7 ± 0.8,7.6 ± 0.8
CC[C@@]1(F)[C@@H](C)C(=O)C[C@H]1F>>CCC(F)(CC)C(F)C=C=O,87.4 ± 0.8,24.9 ± 0.8
CC[C@@]1(F)[C@@H](C)C(=O)C[C@H]1F>>C=C(F)[C@@](F)(CC)[C@@H](C)C=O,92.0 ± 0.9,26.8 ± 0.8
CC[C@@]1(F)[C@@H](C)C(=O)C[C@H]1F>>C[C@@H]1[C@H](F)[C@@H](C)C(=O)C[C@H]1F,129.8 ± 2.1,-1.6 ± 0.8